Calculated relative energies of isomers, kcal/mol (electronic energies, gas phase; best shapes found; machine-learned potential)

BC1(C#CC#CS)CN1  0.0
[BH2-]=C1C[NH+]=C(S)C2=C=C12  19.2 ± 0.7
B[C@]12N[C@@H]1C2=C=C=CS  25.5 ± 0.6

C#CCOC=O  0.0
C=C=COC=O  0.1 ± 0.2
O=C/C=C1/CO1  10.0 ± 0.2
O=COC1=CC1  22.6 ± 0.2
OC1C=C=CO1  45.2 ± 0.2